Calculated relative energies of isomers, kcal/mol (gas phase, no zero-point energy; best shapes found; ±0.7 kcal/mol)

O=C1O[C@@H]2C[C@H]1C=C[C@H]2C(F)F < O=C(O)[C@H]1C=C[C@H](C(F)F)C=C1 < O=C(O)C1=C[C@@H]2[C@H](C1)[C@H]2C(F)F < OC1(O)[C@@H]2C=C(C(F)F)C=C[C@@H]21
0, 4, 10, 34

CCC(C)(CC)C(=O)Br < CCO/C(Br)=C(\C)CC < CCO/C(C)=C(\Br)CC < C/C=[O+]/[C-](Br)C(C)CC
0, 26, 28, 73